Easiest reactions found, calculated (gas phase, electronic energies; reactants and products apart; closed-shell steps only; ±0.3 kcal/mol)

**COCOC.O**

| product | reaction energy (kcal/mol) | barrier (kcal/mol) | kind |
|---|---|---|---|
| CO.COCO | 4.2 | 65.1 |  |

* * *

**C=CCCOC.O**

| product | reaction energy (kcal/mol) | barrier (kcal/mol) | kind |
|---|---|---|---|
| COCCC(C)O | -17.7 | 52.9 | addition |
| COCCCCO | -14.1 | 60.1 | addition |
| C=CCCO.CO | 3.8 | 81.5 |  |